Computed barriers and reaction energies (electronic energies, gas phase; products apart; ±0.6 kcal/mol)

C[C:1](C)=C(Cl)[PH:2]O → C[CH:1](C)/C(Cl)=[P:2]/O ([1,3] hydrogen shift): broken P2–H3; formed C1–H3; reaction energy -6 kcal/mol, Ea = 49 kcal/mol

CC(C)=[C:1]([Cl:2])[PH:3]O → CC(C)=[C:1]=[P:3]O.[ClH:2] (loss of hydrogen chloride): broken C1–Cl2, P3–H4; formed Cl2–H4; reaction energy 20 kcal/mol, Ea = 59 kcal/mol

CC(=C(Cl)[PH:2][OH:3])[CH3:1] → CC(C(Cl)=[PH:2])=[CH2:1].[OH2:3] (loss of water): broken C1–H4, P2–O3; formed O3–H4; reaction energy 29 kcal/mol, Ea = 61 kcal/mol

CC(C)=[C:1](Cl)[PH:2][OH:3] → CC(C)=[CH:1]Cl.[PH:2]=[O:3] (fragmentation): broken C1–P2, O3–H4; formed C1–H4; reaction energy 26 kcal/mol, Ea = 62 kcal/mol

C[C:1](C)=C(Cl)[PH:2]O → C[CH:1](C)/C(Cl)=[P:2]\O ([1,3] hydrogen shift): broken P2–H3; formed C1–H3; reaction energy -3 kcal/mol, Ea = 69 kcal/mol

---

CC(C)(C(=N)[C:2](CN)=[S:3])[SH:1] → CC1(C)C(=N)[C:2](CN)([SH:3])[S:1]1 (rearrangement): broken S1–H4; formed S1–C2, S3–H4; reaction energy -7 kcal/mol, Ea = 33 kcal/mol

CC(C)(C(=N)[C:2](CN)=[S:3])[SH:1] → CC1(C)C(=N)[CH:2](CN)[S:3][S:1]1 (rearrangement): broken S1–H4; formed S1–S3, C2–H4; reaction energy -21 kcal/mol, Ea = 46 kcal/mol

CC(C)(S)C(=[NH:1])[C:2](=S)[CH2:3][NH2:4] → CC(C)(S)C([NH2:1])=[C:2]=S.[CH2:3]=[NH:4] (fragmentation): broken C2–C3, N4–H5; formed N1–H5; reaction energy 31 kcal/mol, Ea = 49 kcal/mol

CC(C)(S)C(=N)[C:1](=S)[CH2:2][NH2:3] → CC(C)(S)C(=N)[CH:1]=S.[CH2:2]=[NH:3] (fragmentation): broken C1–C2, N3–H4; formed C1–H4; reaction energy 23 kcal/mol, Ea = 74 kcal/mol

CC(C)(S)[C:1](=[NH:2])[C:3](=S)CN → CC(C)(S)[C:1]#[N:2].NC[CH:3]=S (fragmentation): broken C1–C3, N2–H4; formed C3–H4; reaction energy 10 kcal/mol, Ea = 98 kcal/mol